Hydrogen shift, carried by another molecule, calculated reaction energy (gas phase, no zero-point energy; relative to the pair in contact; products in contact)

reaction energy in kcal/mol
O=C=CCCl.[Cl-] | OC#CCCl.[Cl-] | 16.0 ± 0.5
CC#CC=C=O.[Br-] | CC#CC#CO.[Br-] | 11.7 ± 0.5
O=C=CCCl.[Br-] | OC#CCCl.[Br-] | 18.7 ± 0.5
C=C=O.[Br-] | C#CO.[Br-] | 19.1 ± 0.3
O=C=CCF.[Cl-] | OC#CCF.[Cl-] | 15.5 ± 0.5
CSC=C=O.[Br-] | CSC#CO.[Br-] | 18.9 ± 0.5
CC(=O)CC=C=O.[Br-] | C/C(O)=C/C=C=O.[Br-] | 2.0 ± 0.6
NCC=C=O.[Br-] | NCC#CO.[Br-] | 18.6 ± 0.5
COCC=C=O.[Br-] | COCC#CO.[Br-] | 15.7 ± 0.5
O=C=CCF.[Br-] | OC#CCF.[Br-] | 16.8 ± 0.4